Loss of ethylene: 12 computed examples (gas phase, no zero-point energy; products apart; closed-shell steps only; machine-learned potential)

reaction energy in eV
CCO/C=C1\OC[C@@H](O)[C@@H]1C>>C=C.C[C@H]1[C@H](O)CO[C@H]1C=O  0.54 ± 0.02
CCC(N=C=O)SCN>>C=C.NCS/C=N\C=O  1.79 ± 0.03
CN(C)CCBr>>C=C.CN(C)Br  1.73 ± 0.02
CCN(CN)C(=O)C#CBr>>C=C.NCNC(=O)C#CBr  0.94 ± 0.03
C=C[C@@](O)(OCN)[C@@H](C)O>>C=C.CC(O)C(=O)OCN  -0.14 ± 0.03
C#COC(=O)OCC>>C#COC(=O)O.C=C  0.83 ± 0.01
C=NCC(=C)C(C)(C)NCC>>C=C.C=NCC(=C)C(C)(C)N  0.86 ± 0.03
NC(=O)CCBr>>C=C.NC(=O)Br  1.10 ± 0.02
CCSC(=C=O)/C(Cl)=N/NS>>C=C.O=CC(=S)/C(Cl)=N/NS  1.40 ± 0.03
[SiH3]CCBr>>C=C.[SiH3]Br  -0.02 ± 0.01
CC[C@@](C)(N)[C@@H]1CCS1>>C=C.CC/C(N)=C/SC  1.02 ± 0.03
COCC[Si](Cl)(Br)OC#N>>C=C.CO[Si](Cl)(Br)OC#N  -0.21 ± 0.03